Computed reactions, easiest found (electronic energies, gas phase; products apart; closed-shell steps only; from a machine-learned potential)

reactant: CC[C@](C)(S)[C@@H](N)OC
product: CCC(C)(S)C=N.CO
barrier: 237 ± 3 kJ/mol
reaction energy: +67 ± 3 kJ/mol

reactant: CC[C@](C)(S)[C@@H](N)OC
product: C=C(CC)C(N)OC.S
barrier: 292 ± 3 kJ/mol
reaction energy: +90 ± 3 kJ/mol

reactant: CC[C@](C)(S)[C@@H](N)OC
product: CCC(C)(S)C=O.CN
barrier: 303 ± 3 kJ/mol
reaction energy: +39 ± 3 kJ/mol


reactant: CC(=S)C1(O)[C@H](C)[C@H]1C
product: CC1=C(O)[C@H](C)[C@@H](C)S1
barrier: 141 ± 9 kJ/mol
reaction energy: -103 ± 3 kJ/mol

reactant: CC(=S)C1(O)[C@H](C)[C@H]1C
product: C=CC(C)/C(O)=C(\C)S
barrier: 161 ± 3 kJ/mol
reaction energy: -24 ± 3 kJ/mol

reactant: CC(=S)C1(O)[C@H](C)[C@H]1C
product: C=C(S)C1(O)[C@H](C)[C@H]1C
barrier: 243 ± 3 kJ/mol
reaction energy: +19 ± 3 kJ/mol